[R]C(CC(=O)O)N=O ([1,3] hydrogen shift): calculated barriers against R (gas phase, electronic energies; closed-shell steps only; lowest routes found; machine-learned potential, ±0.6 kcal/mol)

R = carboxymethyl: O=NC(CC(=O)O)CC(=O)O → O=C(O)CC(CC(=O)O)=NO

| R | barrier (kcal/mol) | reaction energy (kcal/mol) |
|---|---|---|
| H | 63 | -14 |
| methoxy | 64 | -22 |
| amino | 64 | -21 |
| 4-pyridyl | 65 | -18 |
| carboxymethyl | 71 | -17 |